Calculated reaction energies (gas phase, no zero-point energy; products apart; ±0.5 kcal/mol)

reactant: C=[C:1]1[NH:2][C:3](C)(O)[O:4]1
product: C=[C:1]=[O:4].C[C:3](O)=[NH:2]
bonds: broken C1–N2, C3–O4
reaction energy: 1.9 kcal/mol

reactant: C=C1N[C:1](C)([OH:2])[O:3]1
product: C=C(N[C:1](C)=[O:2])[OH:3]
bonds: broken C1–O3, O2–H4; formed O3–H4
reaction energy: -25.9 kcal/mol

reactant: C=[C:1]1[NH:2][C:3](C)(O)[O:4]1
product: C=[C:1]=[NH:2].C[C:3](O)=[O:4]
bonds: broken C1–O4, N2–C3
reaction energy: 0.8 kcal/mol